Loss of isocyanic acid, calculated reaction energy and barrier (gas phase, no zero-point energy; products apart; closed-shell steps only; from a machine-learned potential)

reaction energy, barrier in kcal/mol
- C/N=C(/C=C(\C)N)C(N)=O → C/N=C/C=C(\C)N.N=C=O: 11.3 ± 0.7, 81.4 ± 0.7
- N=C1ONCS1 → C1NS1.N=C=O: -9.6 ± 0.4, 45.3 ± 2.1
- C#CC(N)(F)C#CC(=N)O → C#CC(N)(F)C#C.N=C=O: 3.7 ± 0.7, 74.7 ± 0.7
- N#COC1(O)CS1 → N=C=O.O=C1CS1: -16.5 ± 0.5, 21.7 ± 0.5
- N#COC(=O)C1NO1 → N=C=O.O=C=C1NO1: 30.4 ± 0.6, 57.7 ± 0.6